Calculated reaction path (gas phase, electronic energies; from a machine-learned potential, ±0.6 kcal/mol)

C=CC(Cl)(Cl)/C=C\C → C=C/C=C(\Cl)C=C.Cl (loss of hydrogen chloride)

Reactant (Å):
C -2.28 0.28 -1.68
C -1.95 -0.56 -0.71
C -0.67 -0.56 0.08
Cl -0.09 -2.27 0.10
Cl -1.14 -0.13 1.77
C 0.41 0.35 -0.42
C 1.58 0.60 0.16
C 2.12 0.05 1.44
H -3.24 0.19 -2.16
H -1.63 1.08 -2.02
H -2.65 -1.32 -0.39
H 0.20 0.82 -1.37
H 2.23 1.29 -0.37
H 3.15 -0.27 1.29
H 1.54 -0.79 1.81
H 2.13 0.83 2.20

Transition state (Å), 39 kcal/mol above it:
C -1.98 -0.47 -1.69
C -2.06 -0.11 -0.41
C -0.88 0.23 0.36
Cl 0.47 -2.25 -0.07
Cl -1.04 -0.04 2.04
C 0.18 0.95 -0.19
C 1.49 0.92 0.23
C 2.02 0.00 1.19
H -2.86 -0.75 -2.25
H -1.02 -0.53 -2.19
H -3.00 -0.16 0.13
H -0.04 1.42 -1.14
H 2.19 1.45 -0.41
H 3.10 0.03 1.30
H 1.65 -1.02 0.68
H 1.50 -0.07 2.14

Product (Å), at 6 kcal/mol:
C -2.30 -0.27 -1.60
C -2.19 0.18 -0.34
C -0.90 0.29 0.35
Cl 1.23 -2.83 -0.36
Cl -0.99 -0.15 2.03
C 0.23 0.70 -0.23
C 1.59 0.81 0.27
C 2.12 0.35 1.42
H -3.27 -0.32 -2.08
H -1.44 -0.61 -2.15
H -3.07 0.44 0.23
H 0.10 1.01 -1.26
H 2.27 1.33 -0.40
H 3.17 0.51 1.63
H 1.61 -1.68 0.06
H 1.55 -0.19 2.16

Bond lengths, start to saddle to product (Å; atoms in order): C3–Cl4 1.81, 2.85, 3.84; C8–H15 1.08, 1.20, 2.49; Cl4–H15 2.79, 1.87, 1.28


O[C@@H]1C[C@@H]2C[C@H]1C[C@@H]2F → F.O[C@H]1[C@@H]2C[C@H]3[C@@H](C2)[C@@H]13 (loss of hydrogen fluoride)

Reactant (Å):
O 1.18 1.11 1.98
C 0.16 0.95 1.00
C -0.66 -0.35 1.19
C -0.29 -1.21 -0.02
C 1.17 -0.79 -0.27
C 0.85 0.71 -0.34
C -0.22 0.74 -1.44
C -0.96 -0.60 -1.25
F -2.32 -0.41 -1.06
H 0.76 1.15 2.84
H -0.47 1.84 0.97
H -1.73 -0.17 1.26
H -0.34 -0.84 2.11
H -0.48 -2.27 0.10
H 1.83 -1.04 0.56
H 1.58 -1.18 -1.20
H 1.69 1.39 -0.51
H 0.23 0.80 -2.43
H -0.92 1.57 -1.34
H -0.86 -1.25 -2.12

Transition state (Å), 73 kcal/mol above it:
O 1.12 0.85 2.02
C 0.18 0.87 0.96
C -0.72 -0.37 0.93
C 0.05 -1.36 -0.17
C 1.43 -0.73 -0.26
C 0.94 0.72 -0.36
C -0.15 0.61 -1.44
C -0.80 -0.67 -1.06
F -2.83 0.40 -0.48
H 0.67 1.09 2.83
H -0.42 1.78 0.98
H -1.77 -0.09 0.62
H -0.73 -0.98 1.83
H -0.11 -2.41 0.05
H 2.04 -0.91 0.61
H 1.95 -1.05 -1.16
H 1.69 1.48 -0.53
H 0.31 0.45 -2.42
H -0.88 1.42 -1.49
H -1.78 -0.96 -1.42

Product (Å), at 13 kcal/mol:
O 1.11 0.74 2.03
C 0.23 0.77 0.93
C -0.58 -0.51 0.74
C 0.28 -1.44 -0.06
C 1.59 -0.73 -0.32
C 1.02 0.69 -0.38
C -0.11 0.54 -1.41
C -0.79 -0.65 -0.76
F -3.17 1.03 0.20
H 0.59 0.76 2.84
H -0.41 1.66 0.96
H -2.44 0.47 0.12
H -1.29 -0.87 1.47
H 0.20 -2.51 0.06
H 2.31 -0.85 0.48
H 2.05 -1.02 -1.27
H 1.72 1.50 -0.54
H 0.27 0.31 -2.41
H -0.75 1.42 -1.47
H -1.66 -1.14 -1.18

Bond lengths, start to saddle to product (Å; atoms in order): C3–H12 1.09, 1.13, 2.19; C8–F9 1.39, 2.37, 3.07; C3–C8 2.48, 2.02, 1.53; F9–H12 2.41, 1.60, 0.93